Calculated reactions, lowest barriers found (electronic energies, gas phase; products apart; closed-shell steps only)

{
  "reactant": "O=C(O)CCPS",
  "reactions_kj_mol": [
    {
      "product": "OC1(O)CCPS1",
      "barrier": 158,
      "reaction_energy": 37,
      "error": 2
    },
    {
      "product": "O.O=C1CCPS1",
      "barrier": 204,
      "reaction_energy": 36,
      "error": 2,
      "type": "loss of water"
    },
    {
      "product": "OC1CCP(S)O1",
      "barrier": 276,
      "reaction_energy": -25,
      "error": 2
    },
    {
      "product": "O=C(O)CC=P.S",
      "barrier": 296,
      "reaction_energy": 152,
      "error": 2,
      "type": "loss of hydrogen sulfide"
    },
    {
      "product": "O=C(S)CCPO",
      "barrier": 304,
      "reaction_energy": 46,
      "error": 2
    },
    {
      "product": "OC(O)=CCPS",
      "barrier": 322,
      "reaction_energy": 96,
      "error": 2,
      "type": "[1,3] hydrogen shift"
    },
    {
      "product": "CCPS.O=C=O",
      "barrier": 324,
      "reaction_energy": -18,
      "error": 2,
      "type": "loss of carbon dioxide"
    },
    {
      "product": "O=CCCP(O)S",
      "barrier": 335,
      "reaction_energy": 11,
      "error": 2
    }
  ]
}

{
  "reactant": "PCCCl",
  "reactions_kj_mol": [
    {
      "product": "C1CP1.Cl",
      "barrier": 254,
      "reaction_energy": 65,
      "error": 1,
      "type": "loss of hydrogen chloride"
    },
    {
      "product": "Cl[PH2]1CC1",
      "barrier": 254,
      "reaction_energy": 114,
      "error": 1
    },
    {
      "product": "C=CP.Cl",
      "barrier": 260,
      "reaction_energy": 83,
      "error": 1,
      "type": "loss of hydrogen chloride"
    },
    {
      "product": "CCPCl",
      "barrier": 276,
      "reaction_energy": -77,
      "error": 1
    },
    {
      "product": "C=C.PCl",
      "barrier": 287,
      "reaction_energy": 58,
      "error": 1,
      "type": "loss of ethylene"
    },
    {
      "product": "CC(P)Cl",
      "barrier": 321,
      "reaction_energy": 4,
      "error": 2
    },
    {
      "product": "C=P.CCl",
      "barrier": 367,
      "reaction_energy": 109,
      "error": 8,
      "type": "loss of chloromethane"
    }
  ]
}